Lowest calculated barriers found (electronic energies, gas phase; products apart; closed-shell steps only; from a machine-learned potential)

**CN/C(N)=C(/C)CN**

| product | barrier (eV) | reaction energy (eV) |
|---|---|---|
| C[N-]/C([NH3+])=C(/C)CN | 2.35 ± 0.02 | 2.01 ± 0.02 |
| C/C=C(/N)NC.C=N | 3.16 ± 0.02 | 1.02 ± 0.02 |

**C=C(O)/C=C(/C#N)C1(N)CC1**

| product | barrier (eV) | reaction energy (eV) |
|---|---|---|
| N=C=C(C1C=C1O)C1(N)CC1 | 4.97 ± 0.03 | 2.68 ± 0.03 |

**C[C@@H]1OCON(C)[C@@]1(C)N**

| product | barrier (eV) | reaction energy (eV) |
|---|---|---|
| CNOCOC(C)C(C)=N | 2.38 ± 0.03 | 0.74 ± 0.03 |
| C=N[C@@](C)(N)[C@H](C)OCO | 2.80 ± 0.03 | -0.91 ± 0.03 |
| CN1OCOC(N)C1(C)C | 5.03 ± 0.03 | -0.05 ± 0.03 |

**C=C/N=C1/[C@H](C)C[C@@H]1C**

| product | barrier (eV) | reaction energy (eV) |
|---|---|---|
| C/C=N/C1=C(C)CC1C | 2.80 ± 0.03 | -0.10 ± 0.03 |
| C[C@@H]1C[C@]2(C)CC=N[C@H]12 | 3.03 ± 0.09 | -0.77 ± 0.03 |
| C[C@@H]1C[C@@H]2CCCN=C21 | 4.58 ± 0.03 | -0.67 ± 0.03 |

**CN1CCN(N)C1=C=O**

| product | barrier (eV) | reaction energy (eV) |
|---|---|---|
| CN(C#CO)CCN=N | 2.29 ± 0.03 | 1.39 ± 0.03 |
| CN1CCN2NC(=O)C12 | 3.26 ± 0.03 | -1.18 ± 0.03 |

**CC(O)C/C(O)=N\CN**

| product | barrier (eV) | reaction energy (eV) |
|---|---|---|
| CC(O)CC(=O)NCN | 1.36 ± 0.03 | -0.68 ± 0.03 |
| C=C(O)NCN.CC=O | 1.88 ± 0.03 | 1.06 ± 0.03 |
| C/C=C/C(O)=N\CN.O | 2.57 ± 0.03 | 0.53 ± 0.03 |
| C=N.CC(O)CC(=N)O | 2.79 ± 0.03 | 0.77 ± 0.03 |
| C=C(O)NCN.C=CO | 2.92 ± 0.03 | 1.46 ± 0.03 |
| C=CC/C(O)=N\CN.O | 2.94 ± 0.03 | 0.73 ± 0.03 |
| C.NC/N=C(/O)CC=O | 4.07 ± 0.03 | 0.63 ± 0.03 |
| CCC(O)/C(O)=N\CN | 4.36 ± 0.03 | 0.21 ± 0.03 |

**C=CC(C)(C=O)C(=O)C(=C)N**

| product | barrier (eV) | reaction energy (eV) |
|---|---|---|
| C=C[C@@]1(C)C(=O)C(=N)C[C@@H]1O | 1.71 ± 0.03 | -0.47 ± 0.03 |
| C=C1N[C@@H](C)[C@@](C)(C=O)C1=O | 2.67 ± 0.03 | -0.73 ± 0.03 |
| C=CC1(C)COCC(=N)C1=O | 2.99 ± 0.04 | 0.00 ± 0.03 |

**CC(C)=C(O)CN=O**

| product | barrier (eV) | reaction energy (eV) |
|---|---|---|
| C=C(O)C(C)(C)N=O | 1.04 ± 0.03 | -0.08 ± 0.02 |
| CC1(C)C(=O)CN1O | 1.04 ± 0.02 | -0.44 ± 0.03 |
| C=C(C)C1(O)CN1O | 1.45 ± 0.02 | 0.32 ± 0.02 |
| CC(C)=C(O)/C=N/O | 2.51 ± 0.02 | -0.74 ± 0.02 |
| C=C(C)C(=O)CN=O.[H][H] | 2.83 ± 0.02 | 1.14 ± 0.02 |